Loss of methane: 4 computed examples (gas phase, electronic energies; products apart, ions in contact; closed-shell steps only)

barrier, reaction energy in kJ/mol
CC/N=C(\S)C(N)F>>C.C=NC(=S)C(N)F  255 ± 2  84 ± 2
CC(C)(C)[NH+]=C=NCN>>C.CC(C)=[N+]=C=NCN  311 ± 3  69 ± 3
C[C@H](N)[C@@H](P)CN>>C.N=CC(P)CN  363 ± 9  70 ± 2
C[C@@H](NO)[C@H](C)SS>>C.CC(/C=N\O)SS  376 ± 9  36 ± 2